[1,5] hydrogen shift, calculated (electronic energies, gas phase; closed-shell steps only; ±0.03 eV)

barrier, reaction energy in eV
C/C=C/C(C(=O)C=O)=C(C)C>>C=C(C)/C(=C\CC)C(=O)C=O  1.70  0.05
N#CC1=N[C@@H](O)[C@@H](Cl)C1>>N=C=C1CC(Cl)C(O)=N1  4.46  0.68
C/C=C1\CNCOC1=O>>C=CC1=C([O-])OC[NH2+]C1  2.65  1.98
C=C=C(N)C(C=O)=C(C)C>>C=C=C(N)/C(=C/O)C(=C)C  1.46  0.43
CC1=C(Br)C(O)=CC1>>CC1=CCC(O)=C1Br  1.48  -0.02
C/C=C/NBS>>CC/C=[NH+]/B[S-]  2.11  0.85